Calculated reactions (gas phase, electronic energies; relative to separate molecules; machine-learned potential)

Start: CC(C)=C/C=C(/C)C(=S)Cl
* CC1=C(Cl)SC(C)(C)C=C1, Ea = 14.7 ± 0.7 kcal/mol  (ring closure (ring of 6))
* CC1(C)C=C[C@@]2(C)S[C@@]12Cl, Ea = 31.0 ± 0.7 kcal/mol
* CC(=C=S)/C=C\C(C)(C)Cl, Ea = 33.5 ± 0.7 kcal/mol  ([1,5] shift of a group)
* CC1(C)C=CC1(C)C(=S)Cl, Ea = 35.3 ± 0.7 kcal/mol  (ring closure (ring of 4))
* C=C(C)/C=C\C(C)C(=S)Cl, Ea = 40.8 ± 0.7 kcal/mol  ([1,5] hydrogen shift)
Start: C=C1C(=C=CN)C(=O)C1Cl
* C=C1/C(=C/C=N)C(=O)C1Cl, Ea = 47.1 ± 0.7 kcal/mol  ([1,3] hydrogen shift)
* C=C1C(C=C=[NH2+])=C([O-])C1Cl, Ea = 48.0 ± 0.7 kcal/mol  ([1,2] hydrogen shift)
* C=C1/C(=C\C=N)C(=O)C1Cl, Ea = 51.9 ± 0.7 kcal/mol  ([1,3] hydrogen shift)
* C=C(C#CC=N)C(Cl)C=O, Ea = 53.3 ± 2.1 kcal/mol
* C#CC1=C(CN)C(Cl)C1=O, Ea = 57.3 ± 0.7 kcal/mol  ([1,5] shift of a group)
* CC1=C(C2=CN2)C(=O)C1Cl, Ea = 61.7 ± 0.7 kcal/mol
Start: CC1(N=O)SCC1(F)F
* CC1(N[O-])[S+]=CC1(F)F, Ea = 47.6 ± 0.6 kcal/mol  ([1,4] hydrogen shift)
* CC1(N=O)SC=C1F.F, Ea = 77.0 ± 0.7 kcal/mol  (loss of hydrogen fluoride)
Start: C#CN(N)C=C.S=C1C2=C(B2)ON1Cl
* C#C/[N+](N)=C\CS/C(=N\Cl)C1=[BH-]C1=O, Ea = 1.6 ± 1.0 kcal/mol
Start: COCC1=C(Cl)NO1
* COCC(=O)C(=N)Cl, Ea = 18.7 ± 2.1 kcal/mol  (ring opening)
Start: C/C(O)=C/Cl.Cc1ncn(C)c1P
* CC(=O)[C@@H](Cl)[C@@]1(C)N=CN(C)[C@@H]1P, Ea = 31.6 ± 0.9 kcal/mol  (addition)
* CC1=N[C@@H]2[C@@H](Cl)[C@@](C)(O)[C@@]1(P)N2C, Ea = 32.4 ± 0.9 kcal/mol  ([4+2] cycloaddition)
* C[C@@H](O)[C@H](Cl)[C@]1(C)N=CN(C)C1=P, Ea = 35.1 ± 0.9 kcal/mol  (addition)
* CC1=NCN(C)C1(P)/C(Cl)=C(\C)O, Ea = 62.4 ± 1.0 kcal/mol  (addition)
* CC1=NCN(C)C1(P)C/C(O)=C/Cl, Ea = 64.3 ± 0.9 kcal/mol  (addition)
Start: CC(Br)C(=S)C#CNS
* CC(Br)C(S)=C=C=NS, Ea = 37.9 ± 0.6 kcal/mol  ([1,5] hydrogen shift)
* CC(Br)C(=S)C=C=[NH+][S-], Ea = 45.3 ± 0.6 kcal/mol  ([1,4] hydrogen shift)
* CC(Br)C(=C=C=N)SS, Ea = 47.6 ± 2.1 kcal/mol  ([1,5] shift of a group)
* Br.C=CC(=S)C#CNS, Ea = 54.8 ± 2.1 kcal/mol  (loss of hydrogen bromide)
* CC(Br)C1=C(/C=[NH+]/[S-])S1, Ea = 55.9 ± 0.7 kcal/mol
* C/C(Br)=C(\S)C#CNS, Ea = 57.7 ± 0.6 kcal/mol  ([1,3] hydrogen shift)
* CC(Br)C1=C(/C=N\S)S1, Ea = 66.8 ± 0.6 kcal/mol
Start: B1CCNC1.O=CC12ON1C(=S)CS2
* S=C1CS[C@@]2([C@H]3CCNCBO3)ON12, Ea = 14.1 ± 1.0 kcal/mol
Start: C[C@]1(F)[C@H](Cl)O[C@@]1(C)S
* CC(=S)[C@@](C)(F)[C@@H](O)Cl, Ea = 40.9 ± 0.6 kcal/mol
* C.C[C@@]1(F)C(=S)O[C@H]1Cl, Ea = 90.1 ± 2.1 kcal/mol  (loss of methane)
Start: CC(F)[SiH2]N.O=C(F)SSF
* C[C@@H](F)[Si@@H](N)O[C@H](F)SSF, Ea = 26.9 ± 0.8 kcal/mol  (addition)
* C[C@@H](F)[Si@H](N)F.O=C(F)SS, Ea = 36.5 ± 0.8 kcal/mol
Start: C[C@@H](Cl)N[C@](C)(N)O
* C/C=[NH+]/C(C)(N)O.[Cl-], Ea = 24.3 ± 0.6 kcal/mol  (dissociation)
* C/C(N)=N/C(C)Cl.O, Ea = 42.4 ± 0.6 kcal/mol  (loss of water)
* CC(=N)NC(C)Cl.O, Ea = 46.9 ± 0.6 kcal/mol  (loss of water)
* C/C(N)=N\C(C)Cl.O, Ea = 47.2 ± 0.6 kcal/mol  (loss of water)
Start: CSN=C=C=S.O=C=CCCF
* CSC(=O)C(CCF)C(=S)C#N, Ea = 17.3 ± 2.2 kcal/mol
* C/[S+]=N/C(=C=S)/C([O-])=C\CCF, Ea = 19.6 ± 2.2 kcal/mol  (addition)
* CSN=C=CSC(=O)/C=C/CF, Ea = 20.8 ± 2.2 kcal/mol  (addition)
* CS/N=C1\[C]SC(CCF)C1=O, Ea = 24.0 ± 2.2 kcal/mol  ([3+2] cycloaddition)